Loss of formaldehyde: 6 computed examples (gas phase, electronic energies; products apart; closed-shell steps only; from a machine-learned potential, ±0.6 kcal/mol)

(reaction energy; kcal/mol)
- C=COCOC(=O)O → C=O.O=CCC(=O)O: 11.3
- COC=C=CC(C)N → C#CCC(C)N.C=O: 10.5
- C=C(OC)C(OC)C(C)=C=O → C=C(/C=C(\C)C=O)OC.C=O: 3.0
- COCNC(C)(C)C=O → C=O.CNC(C)(C)C=O: 15.9
- CC1(CCO)C[SiH2]C1 → C=O.CC1(C)C[SiH2]C1: 17.2
- CC(C)(C=C=CS)CO → C=O.CC(C)C=C=CS: 21.0